Easiest reactions found, calculated (electronic energies, gas phase; reactants and products apart; closed-shell steps only; machine-learned potential)

BN=NC(/C=C/N)OCC
1. BN/N=C/C=C/N.CC=O; reaction energy -16 ± 1 kcal/mol, barrier 41 ± 1 kcal/mol
2. B/N=N/C(CC=N)OCC; reaction energy -2 ± 1 kcal/mol, barrier 66 ± 1 kcal/mol
3. BN/N=C(\C=C\N)OCC; reaction energy -29 ± 1 kcal/mol, barrier 67 ± 1 kcal/mol
CN(N)/C(C#N)=C(/[SiH3])NS
1. C/N=C(C#N)/C([SiH3])=N/S.N; reaction energy -11 ± 1 kcal/mol, barrier 32 ± 1 kcal/mol
2. C.N#CC(=N\N)/C([SiH3])=N/S; reaction energy 1 ± 1 kcal/mol, barrier 58 ± 2 kcal/mol
OCCC(F)CCO
1. F.OC/C=C\CCO; reaction energy 16 ± 1 kcal/mol, barrier 62 ± 1 kcal/mol
2. C=CC(F)CCO.O; reaction energy 14 ± 1 kcal/mol, barrier 72 ± 1 kcal/mol
3. C=O.CC(F)CCO; reaction energy 18 ± 1 kcal/mol, barrier 95 ± 1 kcal/mol
C#C[SiH2]C.C=CC(C)(Cl)Br
1. C[SiH]=C=CCCC(C)(Cl)Br; reaction energy -6 ± 1 kcal/mol, barrier 36 ± 1 kcal/mol
2. C[SiH2]/C(=C/Br)C/C=C(\C)Cl; reaction energy -35 ± 1 kcal/mol, barrier 40 ± 1 kcal/mol
3. C[SiH2]/C=C/C=C/C(C)(Cl)Br; reaction energy -36 ± 1 kcal/mol, barrier 55 ± 2 kcal/mol
4. C#C[Si@H](C)CC[C@@](C)(Cl)Br; reaction energy -35 ± 1 kcal/mol, barrier 59 ± 1 kcal/mol
CCO/C(C)=N/CCNC
1. C=C.CNCC/N=C(\C)O; reaction energy 18 ± 1 kcal/mol, barrier 72 ± 1 kcal/mol
2. CCNC.CCOC1=NC1; reaction energy 50 ± 1 kcal/mol, barrier 104 ± 2 kcal/mol
3. C=N.C=NC(C)(C)OCC; reaction energy 27 ± 1 kcal/mol, barrier 106 ± 2 kcal/mol
CC1=NCC1Cl.C[C@H]1[C@H]2C[C@@]12O
1. C[C@H]1[C@H]2C[C@@]12O[C@]1(C)NC[C@H]1Cl; reaction energy -15 ± 1 kcal/mol, barrier 33 ± 1 kcal/mol